Calculated reactions, lowest barriers found (gas phase, electronic energies; reactants and products apart; closed-shell steps only; machine-learned potential)

Start: C=C[C@@H]1C[C@@H](F)O1
* C=CC=C.O=CF, Ea = 54.5 ± 0.5 kcal/mol, energy change -2.3 ± 0.5 kcal/mol
* C=CC1C=CO1.F, Ea = 60.9 ± 0.5 kcal/mol, energy change 26.4 ± 0.5 kcal/mol
* C=CC=O.C=CF, Ea = 67.9 ± 0.5 kcal/mol, energy change 13.2 ± 0.5 kcal/mol

Start: CC/C(=N/CS)C(C)(C)S
* CC/C(=[NH+]/C[S-])C(C)(C)S, Ea = 28.7 ± 0.7 kcal/mol, energy change 13.0 ± 0.7 kcal/mol
* CCC(/N=C\S)C(C)(C)S, Ea = 61.8 ± 2.1 kcal/mol, energy change -10.0 ± 0.7 kcal/mol
* CC(C)=S.CC/C=N/CS, Ea = 71.0 ± 0.7 kcal/mol, energy change 13.6 ± 0.7 kcal/mol
* CC.CC1(C)S/C1=N\CS, Ea = 74.2 ± 0.7 kcal/mol, energy change 14.2 ± 0.7 kcal/mol

Start: CCC1PC=NC=C1C
* CC[C@@H]1P=CN=C[C@H]1C, Ea = 31.1 ± 0.6 kcal/mol, energy change -0.5 ± 0.6 kcal/mol
* CC/C=C(C)/C=N\C=P, Ea = 34.6 ± 0.6 kcal/mol, energy change 20.4 ± 0.6 kcal/mol
* CC[C@@H]1P2CN=C[C@]12C, Ea = 38.0 ± 0.6 kcal/mol, energy change -5.0 ± 0.6 kcal/mol
* CC/C=C(C)/C=N/C=P, Ea = 47.4 ± 0.7 kcal/mol, energy change 15.1 ± 0.6 kcal/mol
* C=C1C=NCPC1CC, Ea = 59.5 ± 0.7 kcal/mol, energy change 2.2 ± 0.7 kcal/mol
* C=C.CC1=CPC=NC1, Ea = 62.2 ± 0.7 kcal/mol, energy change 27.1 ± 0.6 kcal/mol
* CCC1N=CC(C)=CP1, Ea = 62.4 ± 0.7 kcal/mol, energy change -1.4 ± 0.6 kcal/mol
* CC[C@@H]1PC=N[C@@H]2C[C@H]12, Ea = 76.8 ± 2.1 kcal/mol, energy change 12.5 ± 0.6 kcal/mol

Start: C[SiH2]C(=C=O)CCF
* C=CC(=C=O)[SiH2]C.F, Ea = 62.8 ± 0.6 kcal/mol, energy change 9.5 ± 0.6 kcal/mol
* CCC(=C=O)[SiH](C)F, Ea = 74.8 ± 0.6 kcal/mol, energy change -55.5 ± 0.6 kcal/mol
* C=CF.C[SiH2]C#CO, Ea = 75.3 ± 0.6 kcal/mol, energy change 53.0 ± 0.6 kcal/mol
* C[SiH]1C(O)=C1CCF, Ea = 83.1 ± 0.6 kcal/mol, energy change 23.2 ± 0.6 kcal/mol

Start: CNOC1=C(C)OC1
* C=C(ONC)C(C)=O, Ea = 27.7 ± 0.6 kcal/mol, energy change -31.8 ± 0.6 kcal/mol
* C/C([O-])=C1/C[NH+](C)O1, Ea = 43.2 ± 0.6 kcal/mol, energy change 25.7 ± 0.6 kcal/mol
* C=C=C(CO)ONC, Ea = 77.9 ± 0.6 kcal/mol, energy change 2.6 ± 0.6 kcal/mol

Start: CC/C(C)=N\OC(C)N
* CC=N.CCC(C)N=O, Ea = 58.0 ± 0.6 kcal/mol, energy change 37.0 ± 0.6 kcal/mol
* C=CN.CCC(C)N=O, Ea = 62.2 ± 0.6 kcal/mol, energy change 40.0 ± 0.6 kcal/mol
* C=C(CC)NOC(C)N, Ea = 72.9 ± 0.6 kcal/mol, energy change 14.9 ± 0.6 kcal/mol
* C=CO/N=C(/C)CC.N, Ea = 81.2 ± 0.6 kcal/mol, energy change 23.4 ± 0.6 kcal/mol

Start: C1=NCCN2CC=C12
* C=CC1=NCCN=C1, Ea = 26.3 ± 0.6 kcal/mol, energy change -20.7 ± 0.6 kcal/mol
* C1=NC=C2CCN2C1, Ea = 53.9 ± 0.6 kcal/mol, energy change -6.9 ± 0.6 kcal/mol
* C1=NCC=[N+]2CC[C-]12, Ea = 71.5 ± 0.6 kcal/mol, energy change 10.4 ± 0.6 kcal/mol
* CC/N=C\C1=CC=N1, Ea = 97.3 ± 0.6 kcal/mol, energy change 39.4 ± 0.6 kcal/mol

Start: CSC[C@@H](C)[C@@H](C)[C@H](C)Cl
* C=C[C@H](C)[C@H](C)CSC.Cl, Ea = 54.8 ± 0.7 kcal/mol, energy change 19.0 ± 0.7 kcal/mol
* C/C=C(\C)C(C)CSC.Cl, Ea = 55.3 ± 0.7 kcal/mol, energy change 16.8 ± 0.7 kcal/mol
* C/C=C/SC.CCC(C)Cl, Ea = 106.1 ± 0.7 kcal/mol, energy change 17.9 ± 0.7 kcal/mol

Start: C[C@@]1(S)C[C@@H]1N
* CC(=S)C(C)N, Ea = 54.7 ± 0.4 kcal/mol, energy change -12.7 ± 0.4 kcal/mol
* C[C@@]1(S)[CH-][C@@H]1[NH3+], Ea = 68.5 ± 0.4 kcal/mol, energy change 62.9 ± 0.4 kcal/mol
* C=C1CC1N.S, Ea = 80.2 ± 0.6 kcal/mol, energy change 33.8 ± 0.4 kcal/mol
* CC(C)(S)C=N, Ea = 85.0 ± 0.4 kcal/mol, energy change -13.7 ± 0.4 kcal/mol

Start: C=C=C(O)CP
* C=CC1(O)CP1, Ea = 31.6 ± 0.4 kcal/mol, energy change -14.0 ± 0.4 kcal/mol
* C#CC(=O)CP.[H][H], Ea = 72.4 ± 0.4 kcal/mol, energy change 27.4 ± 0.4 kcal/mol
* OCC#CCP, Ea = 72.8 ± 0.4 kcal/mol, energy change 3.5 ± 0.4 kcal/mol

Start: C=C1OCCN(CC)C1=S
* C=C.C=C1OCCN=C1S, Ea = 57.5 ± 0.7 kcal/mol, energy change 32.1 ± 0.7 kcal/mol
* C=CN(CC)C(=S)C(C)=O, Ea = 66.1 ± 0.7 kcal/mol, energy change -1.3 ± 0.7 kcal/mol
* CC[N+]1=CCOC(C)=C1[S-], Ea = 69.2 ± 0.7 kcal/mol, energy change 24.9 ± 0.7 kcal/mol
* CC1=C2SCCN2CCO1, Ea = 83.6 ± 2.1 kcal/mol, energy change -2.2 ± 0.7 kcal/mol
* CCN1CC=[O+]C(C)=C1[S-], Ea = 84.1 ± 2.1 kcal/mol, energy change 33.2 ± 0.7 kcal/mol

Start: CC(C)C(N)S.O=NC#CCO
* CC(C)C(N)[SH+]C(=C=N[O-])CO, Ea = 9.9 ± 0.9 kcal/mol, energy change -10.0 ± 0.8 kcal/mol